Computed reactions and barriers (electronic energies, gas phase; relative to separate molecules; closed-shell steps only; machine-learned potential, ±0.6 kcal/mol)

CC1OP(C)[CH2:3]1.PCC[C:2]#[CH:1] → C[C@@H]1OP(C)[C@@H:3]1[C:2](CCP)=[CH2:1] (addition): broken C3–H4; formed C1–H4, C2–C3; barrier 82 kcal/mol; ΔE = -33 kcal/mol

C=C=C1[O:1][C:2]1=S.CB[C:4](CC)=[CH2:3] → C=C=C1[O:1][C:4](BC)(CC)[CH2:3][C:2]1=S (two become one): broken O1–C2; formed O1–C4, C2–C3; barrier 3 kcal/mol; ΔE = -57 kcal/mol

NCBC(=[CH2:1])[NH2:2] → NCBC([CH3:1])=[NH:2] ([1,3] hydrogen shift): broken N2–H3; formed C1–H3; barrier 66 kcal/mol; ΔE = 4 kcal/mol

NCBC(=[CH2:1])[NH2:2] → NCBC(=[CH-:1])[NH3+:2] ([1,3] hydrogen shift): broken C1–H3; formed N2–H3; barrier 72 kcal/mol; ΔE = 65 kcal/mol